Computed reactions, easiest found (gas phase, no zero-point energy; products apart; closed-shell steps only; from a machine-learned potential, ±0.7 kcal/mol)

reaction, reaction energy, barrier (kcal/mol)
C/N=C/[B-](C)(C)[NH+]1CC2CCC21>>C1=CCC1.C=[NH+][B-](C)(C)/C=N/C,26.1,79.6
C[Si](C)(C)CCC(F)Br>>Br.C[Si](C)(C)C/C=C/F,21.1,54.2
C[Si](C)(C)CCC(F)Br>>C[Si](C)(C)C/C=C/Br.F,13.4,67.1
C[Si](C)(C)CCC(F)Br>>C[Si](C)(C)CC(F)CBr,-1.5,68.0
C[Si](C)(C)CCC(F)Br>>C=[Si](C)C.CCC(F)Br,52.0,93.5
C[Si](C)(C)CCC(F)Br>>CCC(F)(Br)[Si](C)(C)C,0.1,102.2
CO[C@@H](CS)O[C@H](C)N>>CC=N.COC(O)CS,14.0,48.2
CO[C@@H](CS)O[C@H](C)N>>CC(N)O.CO/C=C/S,21.4,65.4
CO[C@@H](CS)O[C@H](C)N>>CO[C@H]1CN[C@@H](C)O1.S,8.2,75.8
CO[C@@H](CS)O[C@H](C)N>>COC(C)N.O=CCS,12.5,79.3
O=C(O)CCCC(Br)OC(F)(F)F>>O=C(F)F.O=C(O)CCCC(F)Br,11.1,72.9
O=C(O)CCCC(Br)OC(F)(F)F>>O=C(O)CCC(CBr)OC(F)(F)F,-2.9,76.8
O=C(O)CCCC(Br)OC(F)(F)F>>CCCC(Br)OC(F)(F)F.O=C=O,-4.6,78.1
O=C(O)CCCC(Br)OC(F)(F)F>>O.O=C=CCCC(Br)OC(F)(F)F,38.0,78.9
O=C(O)CCCC(Br)OC(F)(F)F>>OCCCC(Br)OC(F)(F)F.[C-]#[O+],27.7,112.9